Lowest calculated barriers found (gas phase, electronic energies; reactants and products apart; from a machine-learned potential, ±3 kJ/mol)

Reactant: CC(=O)CN1NS1.O=C[SiH]1CC1
Product: CC(CN1NS1)O[SiH]1CC1.[C-]#[O+]
Barrier: 71 kJ/mol
Reaction energy: -178 kJ/mol

Reactant: CC1CSC1=O.C[C-]1C2O[S+]12
Product: CC1=C(O[C@H]2OS[C@@H]2C)SC1
Barrier: 180 kJ/mol
Reaction energy: +18 kJ/mol

Reactant: CC1CSC1=O.C[C-]1C2O[S+]12
Product: C[C-]1[S+]2OC12[C@]1(O)SC[C@H]1C
Barrier: 261 kJ/mol
Reaction energy: -25 kJ/mol